Loss of chloromethane, calculated reaction energy and barrier (electronic energies, gas phase; products apart; closed-shell steps only; ±0.02 eV)

reaction energy, barrier in eV
CO[C@@]1(Cl)O[C@@H](F)S1>>CCl.O=C1OC(F)S1  -0.59  2.63
CO[C@@H](Cl)[C@H](F)C(=O)Cl>>CCl.O=CC(F)C(=O)Cl  0.46  3.37
C/N=C(/O)CCl>>CCl.CN=C=O  0.08  4.10
CN1COCC1(C)Cl>>CC1=NCOC1.CCl  0.52  3.19